Computed reactions and barriers (gas phase, no zero-point energy; products apart; closed-shell steps only)

COC1CN([NH2:1])[CH2:2]O1>>COC1CN([NH3+:1])[CH-:2]O1
broken C2–H3; formed N1–H3
activation energy 3.19 ± 0.02 eV, energy change 3.16 ± 0.02 eV

C[O:1][CH:2]1OCN(N)[CH2:3]1>>C[OH:1].NN1CO[CH:2]=[CH:3]1
broken O1–C2, C3–H4; formed O1–H4
activation energy 3.24 ± 0.03 eV, energy change 1.13 ± 0.02 eV

COP(OCC1CC1)([CH3:1])=[O:2]>>COP(OCC1CC1)(=[CH2:1])[OH:2]
broken C1–H3; formed O2–H3
activation energy 2.80 ± 0.03 eV, energy change 1.86 ± 0.03 eV

COP(C)(=O)OC[CH:1]1[CH2:2][CH2:3]1>>COP(C)(=O)OC[CH2:1][CH:2]=[CH2:3]
broken C1–C3, C2–H4; formed C1–H4
activation energy 3.03 ± 0.09 eV, energy change -0.27 ± 0.03 eV

COP(C)(=O)OC[CH:1]1[CH2:2][CH2:3]1>>COP(C)(=O)OC[C:1]([CH3:2])=[CH2:3]
broken C1–H4, C2–C3; formed C2–H4
activation energy 3.15 ± 0.09 eV, energy change -0.29 ± 0.03 eV

COP(C)(=O)O[CH2:1][CH:2]1C[CH2:3]1>>COP(C)(=O)O/[CH:1]=[CH:2]/C[CH3:3]
broken C1–H4, C2–C3; formed C3–H4
activation energy 3.35 ± 0.09 eV, energy change -0.37 ± 0.03 eV

C[P:1](=O)(OCC1CC1)[O:2][CH3:3]>>C[PH:1](=O)OCC1CC1.[O:2]=[CH2:3]
broken P1–O2, C3–H4; formed P1–H4
activation energy 4.24 ± 0.03 eV, energy change 1.96 ± 0.03 eV

C/C(=C(\N)[CH2:3]F)[CH2:1][NH2:2]>>CC(/C(N)=[CH:3]/F)=[CH2:1].[NH3:2]
broken C1–N2, C3–H4; formed N2–H4
activation energy 2.50 ± 0.02 eV, energy change 0.45 ± 0.02 eV

C/C(=C(\N)[CH2:2][F:3])[CH2:1]N>>C/C(C(N)=[CH2:2])=[CH:1]\N.[FH:3]
broken C1–H4, C2–F3; formed F3–H4
activation energy 2.70 ± 0.03 eV, energy change 0.11 ± 0.02 eV

C/C(=C(/CF)[NH2:3])[CH2:1][NH2:2]>>CC(C(CF)=[NH:3])=[CH2:1].[NH3:2]
broken C1–N2, N3–H4; formed N2–H4
activation energy 3.19 ± 0.02 eV, energy change 0.45 ± 0.02 eV

C/[C:1](C[NH2:2])=[C:3](\N)CF>>C[C@:1]1([C@H:3](N)CF)C[NH:2]1
broken N2–H4; formed C1–N2, C3–H4
activation energy 3.56 ± 0.02 eV, energy change 0.48 ± 0.02 eV

C[C:3](N)(C#[C:4]Br)[N:2]=[CH2:1]>>C[C:3](N)=C=[CH:4]Br.[CH:1]#[N:2]
broken C1–H5, N2–C3; formed C4–H5
activation energy 1.54 ± 0.02 eV, energy change -0.32 ± 0.02 eV

C=N[C:1](N)([CH3:2])[C:3]#CBr>>BrC#[CH:3].C=N[C:1](N)=[CH2:2]
broken C1–C3, C2–H4; formed C3–H4
activation energy 2.62 ± 0.03 eV, energy change 0.97 ± 0.02 eV

C=N[C:1](C)([NH2:2])[C:3]#CBr>>BrC#[CH:3].C=N[C:1](C)=[NH:2]
broken C1–C3, N2–H4; formed C3–H4
activation energy 2.83 ± 0.03 eV, energy change 0.73 ± 0.03 eV

C=NC(C)([NH2:1])[C:2]#[C:3]Br>>C=NC1(C)[NH:1]/[C:2]1=[CH:3]/Br
broken N1–H4; formed N1–C2, C3–H4
activation energy 3.57 ± 0.03 eV, energy change -0.02 ± 0.02 eV